Isomers by computed energy, kJ/mol (gas phase, no zero-point energy; best shapes found; machine-learned potential, ±3 kJ/mol)

CC(=O)Nc1ccc(CO)[nH]1  0
CC(=O)/N=C1/CC=C(CO)N1  44
C/C([O-])=N/C1=CC=C(CO)[NH2+]1  206